Calculated reactions (gas phase, no zero-point energy; relative to the pair in contact; ±0.6 kcal/mol)

C=[N+]([O-])[O-].C[C@H](Cl)[C@@H]1CO1
* C=[N+]([O-])OC[C@H]([O-])[C@H](C)Cl, barrier 20.8 kcal/mol

C=[N+]([O-])[O-].CP(C)CF
* C=[N+]([O-])OCP(C)C.[F-], barrier 28.0 kcal/mol

C1CC(C2C[NH2+]2)C1.C=N
* NC[NH+]1CC1C1CCC1, barrier 20.4 kcal/mol

CO.[C-]#CCCCCl
* CO/C=[C-]/CCCCl, barrier 28.3 kcal/mol